Calculated reactions, lowest barriers found (gas phase, no zero-point energy; reactants and products apart; from a machine-learned potential)

CSC=C=NCF
→ C=[S+][CH-]/C=N\CF: activation energy 46.2 ± 0.5 kcal/mol   reaction energy +20.8 ± 0.5 kcal/mol
→ F.[CH]N=C=CSC: activation energy 58.5 ± 0.5 kcal/mol   reaction energy +49.3 ± 0.5 kcal/mol
→ [CH2-][N+]#CC(F)SC: activation energy 65.6 ± 0.5 kcal/mol   reaction energy +22.9 ± 0.5 kcal/mol
→ C=NC#CSC.F: activation energy 69.8 ± 0.5 kcal/mol   reaction energy +22.4 ± 0.5 kcal/mol
→ C=C=NCF.C=S: activation energy 72.3 ± 0.6 kcal/mol   reaction energy +25.6 ± 0.5 kcal/mol

* * *

CCC(C)(S)SNNC
→ CCC(C)(S)S.CN=N: activation energy 38.9 ± 0.7 kcal/mol   reaction energy +9.2 ± 0.6 kcal/mol
→ C=N.CCC(C)(S)SN: activation energy 53.4 ± 2.1 kcal/mol   reaction energy -4.1 ± 0.6 kcal/mol
→ C=C(CC)SNNC.S: activation energy 63.0 ± 2.1 kcal/mol   reaction energy +21.1 ± 0.6 kcal/mol
→ C=C(S)CC.CNNS: activation energy 67.8 ± 2.1 kcal/mol   reaction energy +26.0 ± 0.6 kcal/mol
→ CC.CNNSC(C)=S: activation energy 76.5 ± 0.6 kcal/mol   reaction energy +10.8 ± 0.6 kcal/mol

* * *

C#CNBN.CC(N)P(C)C
→ [CH-]=C(NBN)[NH2+]C(C)P(C)C: activation energy 35.6 ± 0.8 kcal/mol   reaction energy +28.0 ± 0.8 kcal/mol